Calculated relative energies of isomers, kcal/mol (gas phase, electronic energies; best shapes found; from a machine-learned potential, ±0.9 kcal/mol)

COC/C=C/CC(C=N)C(F)(F)F  0.0
COC/C=C\CC(C=N)C(F)(F)F  1.1
C=CC(COC)N/C=C/C(F)(F)F  2.4